Computed reactions, easiest found (gas phase, electronic energies; products apart; from a machine-learned potential, ±3 kJ/mol)

**C=C1CNC(S)(Cl)C1=S**

| product | barrier (kJ/mol) | reaction energy (kJ/mol) | kind |
|---|---|---|---|
| C=C1CNC(=S)C1=S.Cl | 63 | -6 | loss of hydrogen chloride |
| C=C1C[NH2+]C([S-])(Cl)C1=S | 135 | +75 | [1,3] hydrogen shift |
| CC(=C=S)CNC(=S)Cl | 265 | +14 |  |